Isomers, calculated energies in kcal/mol (gas phase, electronic energies; best shapes found; from a machine-learned potential)

CCC(C=O)CCl < CC/C(=C/O)CCl < C[C@@H]1[C@@H](O)[C@@H]1CCl
0.0, 6.7 ± 0.5, 17.6 ± 0.5

---

CC(O)/C=C1/CC1=N < C/C=C/C(C)=C=NO < C/C=C/C1=C(NO)C1
0.0, 9.1 ± 0.6, 37.5 ± 0.6

---

C=C1CC1C=S < C=C1[C@H]2CS[C@@H]12 < C1=C2CSCC12
0.0, 6.0 ± 0.4, 10.6 ± 0.4

---

C/C=N\[SiH3] < [SiH3]N1CC1 < C=[N+]([CH2-])[SiH3] < [SiH3][NH+]1[CH-]C1
0.0, 15.4 ± 0.3, 39.5 ± 0.3, 68.6 ± 0.3

---

C=NC(Br)NC(C)=O < CC(=O)N(Br)CC=N < CC(=O)/N=C/CNBr < CC(=O)/N=C\CNBr < CC(=N)OC/C=N\Br < CC(=O)NC1CN1Br < C=C(O)NC1CN1Br
0.0, 22.0 ± 0.6, 26.2 ± 0.6, 28.0 ± 0.6, 30.2 ± 0.6, 30.6 ± 0.6, 56.5 ± 0.6

---

O=C(O)CN1[C@@H]2CCCC[C@@H]21 < CC(/N=C\C(=O)O)C1CCC1 < O=C(O)CN1CC1C1CCC1
0.0, 12.1 ± 0.8, 25.6 ± 0.8

---

CCSC([SiH2]F)C(=O)Cl < O[C@@]1(Cl)CCS[C@]1(F)[SiH3] < CCS/C(F)=C(/Cl)O[SiH3] < CCSC(=O)C(F)([SiH3])Cl < CCSC(F)([SiH3])C(=O)Cl
0.0, 48.5 ± 0.6, 50.8 ± 0.6, 54.4 ± 0.6, 56.0 ± 0.6

---

C/C(F)=N/C(=O)O < O=C=NCC(O)F < OC1=NCC(F)O1 < OC1=NC(F)CO1 < O=C(O)N1CC1F
0.0, 7.9 ± 0.5, 10.5 ± 0.5, 12.0 ± 0.5, 24.8 ± 0.5

---

CCC1=CBNC1 < CC/C(C)=C/B=N < CCC1=C[BH2-][NH+]=C1 < CC/C=C1/BNC1 < B=NCC(=C)CC < C=C(/C=B/N)CC
0.0, 12.2 ± 0.5, 22.1 ± 0.5, 28.7 ± 0.5, 29.6 ± 0.5, 31.6 ± 0.5

---

CC1=C(C)OC(C)CC1 < C/C=C(\C)CCC(C)=O < C/C=C/CC(C)C(C)=O < C=CCC/C(C)=C(/C)O < C=C=C(C)CCC(C)O
0.0, 4.6 ± 0.4, 4.9 ± 0.4, 17.6 ± 0.4, 31.5 ± 0.4